Easiest reactions found, calculated (gas phase, electronic energies; relative to separate molecules; products apart, ions in contact; closed-shell steps only)

CC(=O)C1C=C[NH+]=C1C(C)(C)C

| product | barrier (kcal/mol) | reaction energy (kcal/mol) |
|---|---|---|
| CC(=[OH+])C1C=CN=C1C(C)(C)C | 48.5 ± 0.8 | 29.2 ± 0.8 |
| C=C(C)C.CC(=O)C1C=C[NH+]=C1 | 76.3 ± 0.8 | 30.2 ± 0.8 |

---

CC(C)[C@H]1CC[C@@H](C)S1

| product | barrier (kcal/mol) | reaction energy (kcal/mol) |
|---|---|---|
| C/C=C/CC(S)C(C)C | 78.2 ± 2.1 | 21.1 ± 0.6 |
| C=C(S)CCCC(C)C | 93.4 ± 2.1 | 19.9 ± 0.6 |

---

NC1=C[C@H]2COC[C@@H]1N2

| product | barrier (kcal/mol) | reaction energy (kcal/mol) |
|---|---|---|
| N[C@@]12C[C@H]3COC[C@@H]1N32 | 71.2 ± 0.6 | 22.8 ± 0.6 |
| NC1=C[C@H]2[CH-]OC[C@@H]1[NH2+]2 | 73.0 ± 0.6 | 68.6 ± 0.7 |
| N=CC1(N)C=CCOC1 | 79.2 ± 0.6 | 4.6 ± 0.6 |
| [NH-]C1=C[C@H]2COC[C@@H]1[NH2+]2 | 90.3 ± 0.6 | 43.3 ± 0.6 |

---

CC(S)/C=C/SF

| product | barrier (kcal/mol) | reaction energy (kcal/mol) |
|---|---|---|
| CC([S-])C/C=[S+]\F | 48.7 ± 2.1 | 41.4 ± 2.1 |
| C[C@H](S)[C@H](F)C=S | 48.8 ± 0.5 | -11.9 ± 0.5 |
| C[C@H]1S[C@@H]1CSF | 53.0 ± 0.5 | -5.1 ± 0.5 |
| C[C@H]1S[C@H]1CSF | 53.6 ± 0.5 | -3.2 ± 0.5 |
| C[C@H]1[C@H](S)[C@H]1SF | 61.5 ± 2.1 | 6.3 ± 0.5 |
| CC(S)C=C=S.F | 62.1 ± 0.5 | 0.3 ± 0.5 |

---

CCOCN(C)SC=O

| product | barrier (kcal/mol) | reaction energy (kcal/mol) |
|---|---|---|
| CCO/C=N/C.OC=S | 55.0 ± 0.6 | 0.6 ± 0.6 |
| C=NCOCC.OC=S | 57.5 ± 0.6 | 13.4 ± 0.6 |
| CCO/C=N\C.OC=S | 58.5 ± 0.6 | 4.7 ± 0.6 |

---

CSB1COC(=O)C1(C)Cl

| product | barrier (kcal/mol) | reaction energy (kcal/mol) |
|---|---|---|
| CSB(Cl)C1(C)COC1=O | 35.9 ± 0.7 | -17.1 ± 0.7 |
| CS[BH-]1C=[O+]C(=O)C1(C)Cl | 42.1 ± 0.7 | 40.0 ± 0.7 |
| C=C1B(SC)COC1=O.Cl | 45.6 ± 0.7 | 13.8 ± 0.7 |
| CSB1CO/C(=C(/C)Cl)O1 | 55.4 ± 0.7 | -4.7 ± 0.7 |

---

C=CN(C)PF.CC1(C(=O)Cl)OC=NO1

| product | barrier (kcal/mol) | reaction energy (kcal/mol) |
|---|---|---|
| C=C1OC=NO1.CC(C(=O)Cl)N(C)PF | 67.8 ± 1.1 | -0.1 ± 1.1 |

---

N=C1NNC1O.S=C1CBNC1

| product | barrier (kcal/mol) | reaction energy (kcal/mol) |
|---|---|---|
| N=C(C(O)NN)N1BCC(=S)C1 | 53.9 ± 0.8 | -27.1 ± 0.8 |

---

C=NC(F)CC.SC1OCNS1

| product | barrier (kcal/mol) | reaction energy (kcal/mol) |
|---|---|---|
| C=N[C@](F)(CC)S[C@@H](S)OCN | 70.9 ± 0.8 | -14.1 ± 0.8 |

---

FC1=CC2CC(Cl)=C2C(S)=N1

| product | barrier (kcal/mol) | reaction energy (kcal/mol) |
|---|---|---|
| C=C(Cl)c1ccc(F)nc1S | 16.5 ± 0.8 | -39.8 ± 0.8 |
| FC1=N/C(S)=C=C(Cl)C/C=C\1 | 37.7 ± 0.8 | 16.6 ± 0.8 |
| FC1=NC(S)C2=C(Cl)CC2=C1 | 66.1 ± 0.8 | 0.7 ± 0.8 |
| FC1=CC2C=C(Cl)C2=C(S)N1 | 79.0 ± 0.8 | 10.7 ± 0.8 |

---

CC[C@]1(S)C(=O)[C@@H]1C

| product | barrier (kcal/mol) | reaction energy (kcal/mol) |
|---|---|---|
| C/C=C(/O)C(=S)CC | 18.6 ± 0.6 | -19.2 ± 0.6 |
| C/C=C(/S)CC.[C-]#[O+] | 29.9 ± 0.6 | -19.0 ± 0.6 |
| CCC(=O)C(=S)CC | 55.2 ± 0.6 | -26.4 ± 0.6 |

---

C=CC#CC=O.CC1C=C1CN

| product | barrier (kcal/mol) | reaction energy (kcal/mol) |
|---|---|---|
| C=CC1=C=CO[C@]2(CN)[C@@H](C)[C@H]12 | 20.7 ± 0.9 | -33.7 ± 0.8 |